Computed reactant, transition state and product (gas phase, no zero-point energy; ±0.7 kcal/mol)

CC1(Cl)NC=C1C(N)=O → C/C(Cl)=C(\C=N)C(N)=O (ring opening)

Start (Å)
C -0.883 -1.783 -0.476
C -0.648 -0.337 -0.828
Cl -0.241 -0.180 -2.552
N -1.756 0.595 -0.435
C -0.856 1.145 0.511
C 0.231 0.458 0.108
C 1.663 0.368 0.383
N 2.198 1.391 1.117
O 2.315 -0.595 0.021
H 0.030 -2.348 -0.650
H -1.149 -1.857 0.578
H -1.683 -2.196 -1.090
H -2.597 0.153 -0.081
H -1.094 1.884 1.261
H 3.199 1.391 1.203
H 1.738 2.283 1.122

Saddle point (Å), 26.8 kcal/mol above the start
C -1.045 -1.868 -0.453
C -0.336 -0.607 -0.847
Cl 0.215 -0.650 -2.476
N -1.806 0.703 -0.188
C -0.776 0.907 0.641
C 0.319 0.278 0.075
C 1.761 0.514 0.174
N 2.120 1.613 0.918
O 2.588 -0.240 -0.306
H -0.324 -2.685 -0.531
H -1.395 -1.801 0.572
H -1.873 -2.077 -1.125
H -2.713 0.643 0.281
H -0.853 1.412 1.599
H 3.100 1.833 0.899
H 1.489 2.393 0.958

Product (Å), -13.3 kcal/mol from the start
C -1.466 -1.378 -0.885
C -0.212 -0.577 -0.825
Cl 0.681 -0.658 -2.324
N -1.644 0.149 1.698
C -0.378 0.167 1.542
C 0.282 0.108 0.219
C 1.638 0.761 0.249
N 1.887 1.706 -0.688
O 2.415 0.497 1.148
H -1.233 -2.389 -1.219
H -1.962 -1.390 0.078
H -2.144 -0.936 -1.616
H -1.866 0.213 2.689
H 0.329 0.266 2.366
H 2.826 2.066 -0.729
H 1.317 1.765 -1.510

Changing bonds at start, saddle and product (Å; atoms numbered as listed): C2–N4 1.50, 2.08, 2.99